Loss of ethane, calculated barrier and reaction energy (gas phase, no zero-point energy; products apart; closed-shell steps only)

barrier, reaction energy in kcal/mol
- CCC(O)(NC)/C(Br)=C(\O)Br → CC.CN/C(O)=C(/Br)C(=O)Br: 58.0 ± 0.8, -4.4 ± 0.8
- CCO[SiH](F)C(C)=S → CC.CC(=S)[Si](=O)F: 83.0 ± 0.6, 26.9 ± 0.6
- CCOC1OCO1 → CC.O=C1OCO1: 94.8 ± 2.0, -16.6 ± 0.3
- CCC(=N)COCN → CC.N#CCOCN: 100.1 ± 0.6, 8.3 ± 0.6